Computed reactions, easiest found (gas phase, electronic energies; reactants and products apart; closed-shell steps only)

Reactant: C=C1OC(C)(C)[SiH2]1
Product: C=C(C)[SiH2]C(=C)O
Reaction energy: -8.1 ± 0.5 kcal/mol
Barrier: 55.9 ± 0.5 kcal/mol

Reactant: C=C1OC(C)(C)[SiH2]1
Product: C=C=[SiH2].CC(C)=O
Reaction energy: 35.2 ± 0.5 kcal/mol
Barrier: 67.0 ± 0.5 kcal/mol

Reactant: C=C1OC(C)(C)[SiH2]1
Product: C=C1[OH+]C(C)(C)[SiH-]1
Reaction energy: 56.4 ± 0.5 kcal/mol
Barrier: 75.2 ± 0.5 kcal/mol

Reactant: C[Si]1(C)SC1C(Br)=C=O
Product: C[Si]1(C)C=C(Br)C(=O)S1
Reaction energy: -38.7 ± 0.6 kcal/mol
Barrier: 21.3 ± 0.7 kcal/mol

Reactant: C[Si]1(C)SC1C(Br)=C=O
Product: C[Si]1(C)SC=C(Br)C1=O
Reaction energy: -25.9 ± 0.6 kcal/mol
Barrier: 34.1 ± 0.7 kcal/mol

Reactant: C[Si]1(C)SC1C(Br)=C=O
Product: C[Si](C)(Br)SC=C=C=O
Reaction energy: -25.1 ± 0.6 kcal/mol
Barrier: 35.5 ± 0.6 kcal/mol

Reactant: C[Si]1(C)SC1C(Br)=C=O
Product: C[Si]1(C)SC=C1Br.[C-]#[O+]
Reaction energy: -11.7 ± 0.6 kcal/mol
Barrier: 37.5 ± 0.6 kcal/mol

Reactant: C[Si]1(C)SC1C(Br)=C=O
Product: C[Si]1(C)[O+]=C=C(Br)C1[S-]
Reaction energy: 43.1 ± 2.1 kcal/mol
Barrier: 52.9 ± 2.1 kcal/mol

Reactant: C[Si]1(C)SC1C(Br)=C=O
Product: C=[Si](C)S/C=C(/Br)C=O
Reaction energy: 25.2 ± 0.6 kcal/mol
Barrier: 62.6 ± 2.2 kcal/mol

Reactant: CC1(C)CCCOC1CBr
Product: Br.C=C1OCCCC1(C)C
Reaction energy: 18.6 ± 0.7 kcal/mol
Barrier: 60.2 ± 0.7 kcal/mol

Reactant: CC1(C)CCCOC1CBr
Product: CC(C)(/C=C\Br)CCCO
Reaction energy: 18.9 ± 0.7 kcal/mol
Barrier: 72.5 ± 0.7 kcal/mol

Reactant: CC1(C)CCCOC1CBr
Product: C=CCC(C)(C)C(O)CBr
Reaction energy: 12.8 ± 0.7 kcal/mol
Barrier: 82.5 ± 0.7 kcal/mol

Reactant: CC1(C)CCCOC1CBr
Product: CC(C)(CCBr)CCC=O
Reaction energy: 3.8 ± 0.7 kcal/mol
Barrier: 87.7 ± 2.1 kcal/mol

Reactant: CC1(C)CCCOC1CBr
Product: CCCC(C)(C)C(=O)CBr
Reaction energy: 0.8 ± 0.7 kcal/mol
Barrier: 93.4 ± 2.1 kcal/mol

Reactant: CC1(C)CCCOC1CBr
Product: CC(C)CCCO/C=C/Br
Reaction energy: 23.2 ± 0.7 kcal/mol
Barrier: 115.3 ± 0.7 kcal/mol

Reactant: C=CSNC(C)O
Product: CC(=N)O.CC=S
Reaction energy: -6.0 ± 0.5 kcal/mol
Barrier: 38.3 ± 0.5 kcal/mol

Reactant: C=CSNC(C)O
Product: C=CSN.CC=O
Reaction energy: 12.3 ± 0.5 kcal/mol
Barrier: 46.9 ± 0.5 kcal/mol

Reactant: C=CSNC(C)O
Product: CC=O.CC=S=N
Reaction energy: 30.0 ± 0.5 kcal/mol
Barrier: 51.0 ± 0.5 kcal/mol

Reactant: C=CSNC(C)O
Product: C=CS/N=C/C.O
Reaction energy: 9.9 ± 0.5 kcal/mol
Barrier: 56.9 ± 0.5 kcal/mol

Reactant: C=CSNC(C)O
Product: C[C@H]1NS[C@@H](C)O1
Reaction energy: -13.0 ± 0.5 kcal/mol
Barrier: 62.6 ± 0.5 kcal/mol

Reactant: C[C@H]1[C@@H]2S[C@@H]2[C@]1(C)C=O
Product: C[C@H]1C(S)=C[C@]1(C)C=O
Reaction energy: -0.3 ± 0.6 kcal/mol
Barrier: 55.1 ± 2.1 kcal/mol

Reactant: C[C@H]1[C@@H]2S[C@@H]2[C@]1(C)C=O
Product: C[C@H]1C=C(S)[C@]1(C)C=O
Reaction energy: -0.3 ± 0.6 kcal/mol
Barrier: 55.7 ± 2.1 kcal/mol

Reactant: C[C@H]1[C@@H]2S[C@@H]2[C@]1(C)C=O
Product: C=C[C@@H]1S[C@@H]1/C(C)=C/O
Reaction energy: 1.2 ± 0.6 kcal/mol
Barrier: 59.1 ± 0.6 kcal/mol

Reactant: C[C@H]1[C@@H]2S[C@@H]2[C@]1(C)C=O
Product: CC1=C[C@H](S)[C@]1(C)C=O
Reaction energy: 0.1 ± 0.6 kcal/mol
Barrier: 60.4 ± 0.6 kcal/mol

Reactant: CNOC(=O)Cl.NC1N=C1O
Product: CNO[C@](O)(Cl)OC1=N[C@@H]1N
Reaction energy: 2.5 ± 0.8 kcal/mol
Barrier: 38.2 ± 0.8 kcal/mol

Reactant: CC1=C(C=O)OCN1
Product: CC(=N)C1=COCO1
Reaction energy: 6.8 ± 0.6 kcal/mol
Barrier: 57.8 ± 0.6 kcal/mol

Reactant: CC1=C(C=O)OCN1
Product: CC1=NCO/C1=C\O
Reaction energy: -7.0 ± 0.6 kcal/mol
Barrier: 74.0 ± 0.6 kcal/mol

Reactant: C#CN([O-])S[NH+]=O.SC1=NCCS1
Product: O=[NH+]SN([O-])/C=C/N1CCSC1=S
Reaction energy: -58.2 ± 2.2 kcal/mol
Barrier: 23.1 ± 0.9 kcal/mol

Reactant: CC1=C[C@H](NO)[C@@]1(N)CF
Product: CC(/C=C\NO)=C(\N)CF
Reaction energy: -7.9 ± 0.7 kcal/mol
Barrier: 31.7 ± 0.7 kcal/mol

Reactant: CC1=C[C@H](NO)[C@@]1(N)CF
Product: CC(/C=C/NO)=C(/N)CF
Reaction energy: -7.6 ± 0.7 kcal/mol
Barrier: 38.6 ± 0.7 kcal/mol

Reactant: CC1=C[C@H](NO)[C@@]1(N)CF
Product: C=C(C)C(N)(/C=N\O)CF
Reaction energy: -9.3 ± 0.7 kcal/mol
Barrier: 93.2 ± 0.7 kcal/mol

Reactant: C=C(N=N)[Si](N)(CC#N)[SiH2]O
Product: CC1=NN[Si@H](O)[Si@@]1(N)CC#N
Reaction energy: -38.1 ± 0.8 kcal/mol
Barrier: 49.5 ± 0.9 kcal/mol

Reactant: C=C(N=N)[Si](N)(CC#N)[SiH2]O
Product: C=C(N=N)[Si]1(N)CC(=N)O[SiH2]1
Reaction energy: 12.2 ± 0.8 kcal/mol
Barrier: 62.3 ± 0.8 kcal/mol

Reactant: C=C(N=N)[Si](N)(CC#N)[SiH2]O
Product: C=C(N=N)[Si@]1(N)CC=N[Si@H]1O
Reaction energy: -4.8 ± 0.8 kcal/mol
Barrier: 74.1 ± 0.8 kcal/mol

Reactant: CC1(N)CSNCN1
Product: C=NSCC(C)(N)N
Reaction energy: 10.9 ± 0.6 kcal/mol
Barrier: 54.7 ± 0.6 kcal/mol

Reactant: CC1(N)CSNCN1
Product: CC(=N)CSNCN
Reaction energy: 10.3 ± 0.6 kcal/mol
Barrier: 57.6 ± 0.6 kcal/mol

Reactant: CC1(N)CSNCN1
Product: C=NC(C)(N)CSN
Reaction energy: 14.7 ± 0.6 kcal/mol
Barrier: 60.7 ± 2.1 kcal/mol

Reactant: CC1(N)CSNCN1
Product: CC(N)(CS)NC=N
Reaction energy: -6.5 ± 0.6 kcal/mol
Barrier: 70.2 ± 2.1 kcal/mol

Reactant: C/N=C1/CN=CC1NC
Product: C=NC1=CC=NC1.CN
Reaction energy: 13.9 ± 0.6 kcal/mol
Barrier: 54.9 ± 0.6 kcal/mol

Reactant: C/N=C1/CN=CC1NC
Product: C=N.CNC1=CC=NC1
Reaction energy: 10.3 ± 0.6 kcal/mol
Barrier: 58.1 ± 0.7 kcal/mol

Reactant: C/N=C1/CN=CC1NC
Product: C/N=C1/CN[C@H]2[C@@H]1N2C
Reaction energy: 14.4 ± 0.7 kcal/mol
Barrier: 74.0 ± 0.6 kcal/mol

Reactant: C/N=C1/CN=CC1NC
Product: CNC1=CN=CC1NC
Reaction energy: 0.2 ± 0.6 kcal/mol
Barrier: 74.4 ± 0.6 kcal/mol

Reactant: C/N=C1/CN=CC1NC
Product: C=NC/C(=C\NC)N=C
Reaction energy: 18.2 ± 0.6 kcal/mol
Barrier: 91.8 ± 0.6 kcal/mol